Computed reactions and their energies (gas phase, electronic energies; products in contact; closed-shell steps only; ±0.6 kcal/mol)

**CN1OCOCC1CCl**

| product | reaction energy (kcal/mol) | kind |
|---|---|---|
| CNC(CCl)COC=O | -44 |  |
| C=NC(CCl)COCO | -26 |  |
| CNC1(CCl)COCO1 | -32 |  |
| C=C(CCl)N(C)OCO | +9 |  |
| [CH]OCC(CCl)N(C)O | +74 |  |


**COC[N+]#CCC1CO1**

| product | reaction energy (kcal/mol) | kind |
|---|---|---|
| C=O.C=[N+]=CCC1CO1 | +15 | loss of formaldehyde |
| C/[O+]=C\N=C\CC1CO1 | -7 | [1,3] hydrogen shift |
| COC[N+]#CCC(C)=O | -27 |  |